Loss of methane: 6 computed examples (gas phase, no zero-point energy; products apart; closed-shell steps only; machine-learned potential)

reaction energy, barrier in eV
- CC/C(OCN)=C(\S)C(O)P → C.C=C(OCN)C(=S)C(O)P: 0.64 ± 0.03, 3.06 ± 0.03
- CC1(C)CCC=C1Br → C.CC1=C(Br)C=CC1: 0.71 ± 0.02, 3.33 ± 0.03
- CC1(O)OCC2=CCCN1O2 → C.O=C1OCC2=CCCN1O2: -0.06 ± 0.03, 3.59 ± 0.03
- CN1CCCC(=O)[Si]1(Cl)CN → C.NC[Si]1(Cl)N=CCCC1=O: 0.61 ± 0.03, 4.12 ± 0.09
- CCC[C@@](C)(NC)[C@@H](C)O → C.CCCC(C)(C=O)NC: 0.59 ± 0.03, 4.13 ± 0.03
- C#C[Si](C)(C)C → C.C#C[Si](=C)C: 2.31 ± 0.02, 4.17 ± 0.02